[1,5] hydrogen shift, calculated (gas phase, no zero-point energy; closed-shell steps only; from a machine-learned potential)

(barrier, reaction energy; eV)
C=N/C(C=C=O)=C(/N)CSC>>C=N/C(=C/C=O)C(=N)CSC  1.65 ± 0.03  0.13 ± 0.03
C=NC(C)=C=C=S>>C=NC(=C)C#CS  2.42 ± 0.02  0.32 ± 0.02
C#C/C(C=C)=C/S>>C#C/C(C=S)=C\C  2.13 ± 0.02  -0.13 ± 0.02
C#CC(=C=N)/C=C/S>>C=C=C(C#N)/C=C/S  2.29 ± 0.03  -1.11 ± 0.02
C/C=C(C)/C(O)=C/CC>>C=C/C(C)=C(/O)CCC  3.19 ± 0.02  0.01 ± 0.02
C=NC1=C(C)C(=C)ON1>>C=Nc1noc(C)c1C  3.14 ± 0.03  -1.18 ± 0.03
C#CC/C(O)=C(/CS)N=O>>C#C/C=C(O)/C(CS)=N\O  0.93 ± 0.03  -0.55 ± 0.03
CC/C=N/C(CS)=C(\C)N>>C=C(N)/C(CS)=N\CCC  1.90 ± 0.03  0.22 ± 0.03
CC1=CC=NC1C>>CC1=NC=CC1C  1.22 ± 0.02  0.07 ± 0.02